Calculated reaction path (gas phase, electronic energies; ±3 kJ/mol)

CC(C)O[C@@H]1C[C@@H]1N → C=C(CN)OC(C)C

Start (Å)
C 2.3 0.5 -1.2
C 1.4 -0.3 -0.3
C 0.9 -1.6 -0.9
O 0.3 0.6 0.0
C -0.5 0.2 1.1
C -1.8 -0.5 0.8
C -1.8 0.9 1.2
N -2.2 1.9 0.3
H 1.8 0.7 -2.1
H 3.2 -0.1 -1.4
H 2.6 1.4 -0.8
H 1.9 -0.5 0.7
H 0.3 -2.1 -0.2
H 0.4 -1.4 -1.8
H 1.8 -2.2 -1.1
H 0.1 -0.1 2.0
H -2.1 -1.3 1.5
H -2.0 -0.7 -0.3
H -2.1 1.1 2.2
H -1.9 1.7 -0.7
H -1.8 2.8 0.5

Saddle point (Å), 259 kJ/mol above the start
C 2.3 0.2 -0.9
C 1.1 -0.5 -0.4
C 0.7 -1.7 -1.3
O 0.1 0.4 -0.2
C -0.8 0.2 0.8
C -1.3 -1.0 1.2
C -1.6 1.4 1.0
N -1.8 2.3 0.0
H 2.1 0.6 -1.9
H 3.2 -0.5 -1.0
H 2.6 1.0 -0.2
H 1.3 -0.9 0.6
H -0.2 -2.1 -0.9
H 0.5 -1.2 -2.3
H 1.5 -2.4 -1.4
H -0.3 0.8 1.8
H -0.6 -1.8 1.6
H -2.3 -1.1 1.6
H -2.2 1.5 1.9
H -1.2 2.2 -0.8
H -2.0 3.3 0.3

Product (Å), -57 kJ/mol from the start
C 2.5 -0.0 -0.8
C 1.2 -0.6 -0.3
C 0.5 -1.5 -1.4
O 0.3 0.5 0.1
C -0.7 0.2 0.9
C -1.1 -0.9 1.5
C -1.5 1.5 1.1
N -2.0 2.0 -0.2
H 2.3 0.6 -1.6
H 3.2 -0.8 -1.1
H 2.9 0.6 0.0
H 1.4 -1.2 0.6
H -0.5 -1.8 -1.0
H 0.4 -0.9 -2.3
H 1.1 -2.4 -1.6
H -0.8 2.2 1.6
H -0.5 -1.8 1.3
H -1.9 -1.0 2.1
H -2.4 1.3 1.7
H -1.2 2.1 -0.9
H -2.4 2.9 -0.1

Bond lengths, start to saddle to product (Å; atoms in order): C5–H16 1.09, 1.21, 2.11; C6–C7 1.50, 2.51, 2.50; C7–H16 2.24, 1.62, 1.10


O=C(CF)O/N=C/CCO → N#CCCO.O=C(O)CF

Start (Å)
C 2.7 -0.5 2.9
C 1.9 -1.1 1.7
O 1.9 -2.2 1.4
O 1.1 -0.1 1.1
N 0.3 -0.6 0.1
C -0.0 0.3 -0.7
F 2.2 0.7 3.4
C -1.1 -0.0 -1.7
C -2.2 1.0 -1.6
O -3.1 0.8 -2.7
H 3.7 -0.3 2.5
H 2.7 -1.3 3.7
H 0.4 1.3 -0.6
H -0.6 0.1 -2.7
H -1.4 -1.0 -1.6
H -1.8 2.0 -1.7
H -2.7 0.9 -0.7
H -3.6 -0.0 -2.6

Saddle point (Å), 145 kJ/mol above the start
C 2.5 0.5 2.5
C 1.6 -0.4 1.6
O 1.9 -0.4 0.4
O 0.7 -1.0 2.1
N -0.9 -1.1 1.0
C -0.5 -0.8 -0.1
F 2.1 0.6 3.8
C -1.4 -0.7 -1.4
C -1.5 0.7 -1.8
O -2.2 0.8 -3.0
H 2.5 1.5 2.0
H 3.5 0.1 2.4
H 0.7 -0.6 -0.2
H -1.0 -1.4 -2.1
H -2.4 -1.1 -1.1
H -0.5 1.1 -2.1
H -1.9 1.4 -1.0
H -3.2 0.7 -2.8

Product (Å), -183 kJ/mol from the start
C 3.2 0.2 3.6
C 2.0 -0.1 2.6
O 2.3 0.3 1.4
O 0.9 -0.5 3.0
N 0.3 -0.2 -0.5
C -0.6 -0.5 -1.2
F 2.8 -0.1 4.8
C -1.8 -0.7 -2.0
C -2.3 0.5 -2.7
O -3.3 0.3 -3.6
H 3.4 1.3 3.5
H 4.0 -0.4 3.2
H 1.6 0.1 0.8
H -1.5 -1.5 -2.8
H -2.6 -1.2 -1.4
H -1.5 1.0 -3.3
H -2.6 1.3 -2.0
H -4.1 0.2 -3.2

Changing bonds at start, saddle and product (Å; atoms numbered as listed): O4–N5 1.43, 1.93, 3.56; C6–H13 1.09, 1.24, 3.02; O3–H13 4.31, 1.35, 0.98